Isomers, calculated energies in kJ/mol (gas phase, electronic energies; best shapes found; ±3 kJ/mol)

CC/C=C1\SC(C)=C1C(C)=O  0
CC/C=C1\S[C@@H]2C[C@]12C(C)=O  57
CCC=C=C(C(C)=O)C(C)=S  63

C/C=C1\C[C@@H](O)[C@H](Cl)O1  0
C/C=C1\C[C@H]([C@@H](O)Cl)O1  74
CC#CC[C@@H](O)[C@@H](O)Cl  82

C/C(Br)=N/C(C)(C)F  0
CC(C)(F)/N=C\CBr  37
CC(C)(F)N1CC1Br  85

O=CCC=C=C(C=S)CO  0
C#C/C(=C/SCC=O)CO  33
C#C/C(=C\SCC=O)CO  35
C#C[C@@]1(C=S)CO[C@@H](C)O1  52
C#CC(C=S)(CO)OC=C  123